Easiest reactions found, calculated (electronic energies, gas phase; products apart, ions in contact; from a machine-learned potential, ±0.6 kcal/mol)

COCNC(N)Cl
→ COCNC=[NH2+].[Cl-]: barrier 9.8 kcal/mol, ΔE -10.4 kcal/mol  (dissociation)
→ COCNC=N.Cl: barrier 54.2 kcal/mol, ΔE 8.5 kcal/mol  (loss of hydrogen chloride)
→ COC/N=C(\N)Cl.[H][H]: barrier 109.6 kcal/mol, ΔE 24.9 kcal/mol  (loss of hydrogen)
CC1(N)N=CCOC1=O
→ Cc1nccoc1=O.N: barrier 38.8 kcal/mol, ΔE 4.9 kcal/mol  (loss of ammonia)
→ C=C/N=C(\C)N.O=C=O: barrier 49.9 kcal/mol, ΔE -14.4 kcal/mol  (retro-[4+2] cycloaddition)
→ CC(=N)/N=C\CO.[C-]#[O+]: barrier 60.1 kcal/mol, ΔE 18.8 kcal/mol  (loss of carbon monoxide)
→ CC(=N)C(=O)OCC=N: barrier 60.9 kcal/mol, ΔE 7.5 kcal/mol
→ CC(N)(C=O)/N=C\C=O: barrier 74.1 kcal/mol, ΔE 23.2 kcal/mol